Calculated reactions, lowest barriers found (gas phase, electronic energies; reactants and products apart; closed-shell steps only)

**CB(C)CC(C)(C)ON**
1. CB(C)C=C(C)C.NO; activation energy 266 ± 3 kJ/mol; ΔE 66 ± 3 kJ/mol
2. C.C=C(CB(C)C)ON; activation energy 404 ± 9 kJ/mol; ΔE 81 ± 3 kJ/mol  (loss of methane)
3. C=C(C)ON.CB(C)C; activation energy 450 ± 3 kJ/mol; ΔE 86 ± 3 kJ/mol

**COC(O)/N=C(\C)CS**
1. C=C(CS)/N=C/O.CO; activation energy 207 ± 3 kJ/mol; ΔE 70 ± 3 kJ/mol  (loss of methanol)
2. C=O.CC(CS)/N=C\O; activation energy 232 ± 3 kJ/mol; ΔE 58 ± 3 kJ/mol  (loss of formaldehyde)
3. C=C(CS)/N=C/OC.O; activation energy 243 ± 3 kJ/mol; ΔE 48 ± 3 kJ/mol  (loss of water)
4. COC(O)N/C(C)=C/S; activation energy 277 ± 3 kJ/mol; ΔE 5 ± 3 kJ/mol  ([1,3] hydrogen shift)

**CCC(F)C(=O)N(C)O**
1. C/C=C/C(=O)N(C)O.F; activation energy 232 ± 3 kJ/mol; ΔE 46 ± 3 kJ/mol  (loss of hydrogen fluoride)
2. CCC(F)C(=O)[NH+](C)[O-]; activation energy 233 ± 3 kJ/mol; ΔE 119 ± 3 kJ/mol  ([1,2] hydrogen shift)
3. CC[C@@H](F)[C@]1(O)ON1C; activation energy 265 ± 3 kJ/mol; ΔE 84 ± 3 kJ/mol
4. C=NC(=O)C(F)CC.O; activation energy 292 ± 3 kJ/mol; ΔE -57 ± 3 kJ/mol  (loss of water)
5. CN(O)[C@@H]1OCC[C@@H]1F; activation energy 441 ± 9 kJ/mol; ΔE 69 ± 3 kJ/mol

**CC1=NC(=S)NOC1O**
1. CC1=NC(S)=NOC1O; activation energy 136 ± 3 kJ/mol; ΔE -4 ± 3 kJ/mol  ([1,3] hydrogen shift)
2. CC1=N[C@@]2(NS2)O[C@@H]1O; activation energy 195 ± 9 kJ/mol; ΔE -66 ± 3 kJ/mol
3. C/C(C=O)=N/C(=S)NO; activation energy 209 ± 3 kJ/mol; ΔE 12 ± 3 kJ/mol
4. CC1=C(O)O[NH2+]C([S-])=N1; activation energy 237 ± 3 kJ/mol; ΔE 111 ± 3 kJ/mol  (hydrogen shift)
5. C=C1NC(=S)NOC1O; activation energy 283 ± 3 kJ/mol; ΔE -29 ± 3 kJ/mol  ([1,3] hydrogen shift)
6. C=C1N=C(S)NOC1O; activation energy 297 ± 3 kJ/mol; ΔE 26 ± 3 kJ/mol  ([1,5] hydrogen shift)

**CC(C)(Br)C1CO1**
1. Br.C=C(C)C1CO1; activation energy 202 ± 2 kJ/mol; ΔE 95 ± 2 kJ/mol  (loss of hydrogen bromide)
2. CC1(C)OC1CBr; activation energy 234 ± 2 kJ/mol; ΔE -13 ± 2 kJ/mol
3. Br.CC(C)=C1CO1; activation energy 247 ± 2 kJ/mol; ΔE 121 ± 2 kJ/mol  (loss of hydrogen bromide)
4. CC(=O)C(C)(C)Br; activation energy 255 ± 9 kJ/mol; ΔE -113 ± 2 kJ/mol
5. CC(C)(Br)CC=O; activation energy 256 ± 9 kJ/mol; ΔE -89 ± 2 kJ/mol
6. C[C@@H](CBr)[C@H]1CO1; activation energy 272 ± 2 kJ/mol; ΔE 12 ± 2 kJ/mol

**C1=C(C2OP2)C1.C1OCSCP1**
1. C1OCP(C2(C3OP3)CC2)CS1; activation energy 137 ± 4 kJ/mol; ΔE -231 ± 4 kJ/mol  (addition)

**C=C(C)[C@@H](C)C[C@H](N)S**
1. C=C(C)[C@@H](C)C[C@H]([NH3+])[S-]; activation energy 131 ± 3 kJ/mol; ΔE 81 ± 3 kJ/mol  ([1,3] hydrogen shift)
2. C=C(N)S.CC=C(C)C; activation energy 233 ± 3 kJ/mol; ΔE 75 ± 3 kJ/mol
3. C[C@H]1C[C@@H](S)NC1(C)C; activation energy 237 ± 3 kJ/mol; ΔE -56 ± 3 kJ/mol
4. C=C(C)C(C)C.N=CS; activation energy 443 ± 3 kJ/mol; ΔE 73 ± 3 kJ/mol

**C=C1CCC1.NC1(O)COC1**
1. CC1(OC2(N)COC2)CCC1; activation energy 212 ± 3 kJ/mol; ΔE -84 ± 3 kJ/mol  (addition)

**CP1NCC1O**
1. CPNCC=O; activation energy 178 ± 9 kJ/mol; ΔE -25 ± 2 kJ/mol
2. CP12=CC1N2.O; activation energy 334 ± 2 kJ/mol; ΔE 37 ± 2 kJ/mol  (loss of water)
3. C/[NH+]=P(\C)=C\[O-]; activation energy 345 ± 2 kJ/mol; ΔE -33 ± 2 kJ/mol
4. C/[NH+]=P(/C)=C/[O-]; activation energy 369 ± 2 kJ/mol; ΔE -31 ± 2 kJ/mol

**C#CN1CCN1C**
1. C=C=NCCN=C; activation energy 102 ± 2 kJ/mol; ΔE -191 ± 2 kJ/mol

**OC1=NCOC=C1**
1. C=N/C(O)=C\C=O; activation energy 82 ± 2 kJ/mol; ΔE 61 ± 2 kJ/mol  (ring opening)
2. O=C1C=COCN1; activation energy 156 ± 2 kJ/mol; ΔE -34 ± 2 kJ/mol  ([1,3] hydrogen shift)
3. OC1=CCOC=N1; activation energy 222 ± 2 kJ/mol; ΔE 20 ± 2 kJ/mol  ([1,5] hydrogen shift)
4. O[C@@]12C[C@@H]1OC=N2; activation energy 234 ± 2 kJ/mol; ΔE 81 ± 2 kJ/mol

**CC(=O)C1=CO[C@@H]2OC[SiH2][C@H]12**
1. C/C1=C(C=O)/C=C\OC[SiH2]O1; activation energy 108 ± 4 kJ/mol; ΔE -14 ± 3 kJ/mol
2. C[C@@H]1O[Si@H]2CO[C@H]3OC=C1[C@H]32; activation energy 247 ± 3 kJ/mol; ΔE -88 ± 3 kJ/mol
3. CC1=C2CO[C@@H]3OC[Si@H](O1)[C@H]23; activation energy 271 ± 3 kJ/mol; ΔE -81 ± 3 kJ/mol
4. CC(=O)C1=CO[C@@H]2[OH+]C[SiH-][C@H]12; activation energy 322 ± 3 kJ/mol; ΔE 273 ± 3 kJ/mol  (hydrogen shift)
5. C1=C[C@H]2[SiH2]CO[C@H]2O1.C=C=O; activation energy 353 ± 3 kJ/mol; ΔE 159 ± 3 kJ/mol  (loss of ketene)